Calculated reaction energies (electronic energies, gas phase; products apart; from a machine-learned potential, ±0.8 kcal/mol)

reaction, reaction energy (kcal/mol)
O=C(O)C[C@@H]1O[C@H]1c1cccs1 >> O=C(O)CC(=O)Cc1cccs1  -24.7
O=C(O)C[C@@H]1O[C@H]1c1cccs1 >> O=C(O)CC(=O)/C=C1\CC=CS1  -10.6
O=C(O)C[C@@H]1O[C@H]1c1cccs1 >> O=C(O)CCC(=O)c1cccs1  -29.9
O=C(O)C[C@@H]1O[C@H]1c1cccs1 >> O.O=C=C[C@@H]1O[C@H]1c1cccs1  36.4
O=C(O)C[C@@H]1O[C@H]1c1cccs1 >> C=C1OC1c1cccs1.O[C]O  78.0